Loss of carbon monoxide, calculated (gas phase, no zero-point energy; products apart; closed-shell steps only; ±0.6 kcal/mol)

reaction energy in kcal/mol
O=C(Br)C1(F)CN1 → N=C(F)CBr.[C-]#[O+]: -16
N[SiH]1C(=O)CCOC1=S → N[SiH]1CCOC1=S.[C-]#[O+]: -4
COC(CN)OC=O → COC(O)CN.[C-]#[O+]: +6
CS/C(C)=C(/C)OC=O → CS/C(C)=C(/C)O.[C-]#[O+]: +2
CC1(O)CNCC1=O → CNCC(C)=O.[C-]#[O+]: +9